[3,3] sigmatropic shift: 12 computed examples (gas phase, no zero-point energy; closed-shell steps only; machine-learned potential)

barrier, reaction energy in kcal/mol
- C=NC(N)SC(=N)O → N/C=N/CNC(O)=S: 20 ± 1, -23 ± 1
- C=CC(C)(C)SC(=C)C → CC(=S)CCC=C(C)C: 23 ± 1, -7 ± 1
- O=C1CC1(CF)N=S → C=C1OSN=C1CF: 23 ± 2, -40 ± 2
- CC/C(SN/C=C/Cl)=C(\C)F → CCC(=S)[C@@](C)(F)[C@@H](Cl)C=N: 24 ± 1, -15 ± 1
- C=NC(N)(Cl)SC=N → N/C(Cl)=N\CNC=S: 32 ± 1, -23 ± 1
- C=C[C@@H]1[C@@H](F)C(=C)[C@@H]1Cl → FC1C=CCC/C1=C\Cl: 36 ± 2, -27 ± 1
- CC(O[N+](=O)[O-])c1ccco1 → C/C=C1\OC=CC1O[N+](=O)[O-]: 36 ± 1, 16 ± 1
- C#CC(C)O[N+](=O)[O-] → CC=C=CO[N+](=O)[O-]: 41 ± 1, 2 ± 1
- CC(O[N+](=O)[O-])c1ccc(Cl)cc1 → C/C=C1\C=CC(Cl)=CC1O[N+](=O)[O-]: 47 ± 1, 31 ± 1
- CCSC(C=N)(CC)OC=O → CCS/C(=C\NOC=O)CC: 56 ± 1, 31 ± 1
- N#CCC1(O)C=CN1 → C=C=NC1C=C(O)N1: 58 ± 1, 28 ± 1
- CC(C)(F)c1csoc1=N → CC(C)(F)C1(C=S)NC1=O: 61 ± 2, 23 ± 1